[R]CN=C=N with 1,3-butadiene ([4+2] cycloaddition): computed barriers for 6 substituents R (gas phase, electronic energies; relative to separate molecules; lowest routes found; from a machine-learned potential, ±0.03 eV)

R = acetyl: C=CC=C.CC(=O)CN=C=N → CC(=O)CN1CC=CCC1=N

| R | barrier (eV) | reaction energy (eV) |
|---|---|---|
| amino | 1.56 | -1.63 |
| dihydroxyboryl | 1.57 | -1.78 |
| trifluoromethyl | 1.57 | -1.64 |
| acetyl | 1.71 | -1.62 |
| chloro | 1.38 | -1.72 |
| cyanomethyl | 1.42 | -1.69 |